Easiest reactions found, calculated (gas phase, electronic energies; products apart)

reaction, barrier, reaction energy (kcal/mol)
C#CCC(O)CC=O >> C=C=C.O=CCC=O  51 ± 1  +20 ± 1
C#CCC(O)CC=O >> C#CC[C@@H]1C[C@@H](O)O1  56 ± 1  +13 ± 1
C#CCC(O)CC=O >> O[C@@H]1C=C=C[C@H](O)C1  58 ± 1  +20 ± 1
C#CCC(O)CC=O >> C#C/C=C/O.C=CO  60 ± 1  +31 ± 1
C#CCC(O)CC=O >> O[C@@H]1CC2=CO[C@H]2C1  72 ± 1  +11 ± 1
C#CCC(O)CC=O >> C#CCC(O)/C=C/O  73 ± 1  +11 ± 1
C#CCC(O)CC=O >> C=C1CC(CC=O)O1  82 ± 1  -6 ± 1
C#CCC(O)CC=O >> C#CCC=O.CC=O  93 ± 1  +18 ± 1
C#CCC(O)CC=O >> C#CC.O=CCC=O  94 ± 1  +19 ± 1
BrC#CC1CCOO[SiH2]1 >> O[Si@@H]1OCC[C@H]1C#CBr  31 ± 1  -103 ± 1
BrC#CC1CCOO[SiH2]1 >> BrC1=C=CCCOO[SiH2]1  33 ± 1  -7 ± 1
BrC#CC1CCOO[SiH2]1 >> O=CCC(C#CBr)[SiH2]O  46 ± 2  -65 ± 1